Calculated barriers (electronic energies, gas phase; relative to separate molecules; closed-shell steps only)

Start: CC(C#N)CBr.N#CC(Br)OCl

| product | barrier (eV) |
|---|---|
| CC(=C=NC(=N)C(Br)OCl)CBr | 1.76 ± 0.04 |
| CC(CBr)C(=N)N=C=C(Br)OCl | 1.79 ± 0.04 |

---

Start: O=C1C(F)=NCC1F

| product | barrier (eV) |
|---|---|
| F.O=C1C=CN=C1F | 3.00 ± 0.02 |
| O=C1[C@@H](F)N2C[C@]12F | 3.35 ± 0.02 |
| [O-]C1=C(F)[NH+]=CC1F | 3.39 ± 0.03 |
| OC1=C(F)CN=C1F | 3.45 ± 0.03 |
| FC1=NC[C@@]2(F)O[C@@H]12 | 3.54 ± 0.09 |
| C=N/C(F)=C1/OC1F | 3.59 ± 0.02 |
| O=C/C(F)=N\C=C/F | 3.97 ± 0.03 |
| OC1=C(F)N=CC1F | 4.25 ± 0.02 |
| O=C=C(F)/N=C\CF | 4.46 ± 0.03 |